Lowest calculated barriers found (gas phase, electronic energies; reactants and products apart; from a machine-learned potential, ±3 kJ/mol)

{"reactant": "CCO.O=C=NCCF", "reactions_kj_mol": [{"product": "CCOC(=O)NCCF", "barrier": 126, "reaction_energy": -115, "type": "addition"}, {"product": "CCO/C(O)=N\\CCF", "barrier": 169, "reaction_energy": -21, "type": "addition"}]}

{"reactant": "C=CCCN=C=O.CCO", "reactions_kj_mol": [{"product": "C=CCCNC(=O)OCC", "barrier": 126, "reaction_energy": -110, "type": "addition"}, {"product": "C=CCC/N=C(/O)OCC", "barrier": 174, "reaction_energy": -17, "type": "addition"}]}

{"reactant": "CCO.CP(C)CN=C=O", "reactions_kj_mol": [{"product": "CCOC(=O)NCP(C)C", "barrier": 125, "reaction_energy": -112, "type": "addition"}]}

{"reactant": "CC(=O)OCN=C=O.CCO", "reactions_kj_mol": [{"product": "CCOC(=O)NCOC(C)=O", "barrier": 122, "reaction_energy": -125, "type": "addition"}, {"product": "CCO/C(O)=N\\COC(C)=O", "barrier": 172, "reaction_energy": -22, "type": "addition"}, {"product": "CC(=O)OC/N=C(/O)C(C)O", "barrier": 345, "reaction_energy": -26, "type": "addition"}]}

{"reactant": "CCO.COCN=C=O", "reactions_kj_mol": [{"product": "CCOC(=O)NCOC", "barrier": 126, "reaction_energy": -118, "type": "addition"}]}

{"reactant": "C=[O+][O-].N#CCCN=C=O", "reactions_kj_mol": [{"product": "O=C=NCCC1=NCOO1", "barrier": -6, "reaction_energy": -242, "type": "[3+2] cycloaddition"}, {"product": "N#CCCN1COOC1=O", "barrier": -3, "reaction_energy": -262, "type": "[3+2] cycloaddition"}, {"product": "N#CCC/N=C1/OCOO1", "barrier": 3, "reaction_energy": -174, "type": "[3+2] cycloaddition"}, {"product": "N#CCC/N=C1\\OCOO1", "barrier": 22, "reaction_energy": -173, "type": "[3+2] cycloaddition"}, {"product": "C=O.N#CCCN1OC1=O", "barrier": 57, "reaction_energy": -162}]}

{"reactant": "C=[O+][O-].CN=C=O", "reactions_kj_mol": [{"product": "C/N=C1/OCOO1", "barrier": 10, "reaction_energy": -164, "type": "[3+2] cycloaddition"}, {"product": "C/N=C1\\OCOO1", "barrier": 32, "reaction_energy": -165, "type": "[3+2] cycloaddition"}, {"product": "C=O.C[N+]([O-])=C=O", "barrier": 72, "reaction_energy": -44, "type": "substitution at oxygen"}, {"product": "C=O.O=C=NCO", "barrier": 78, "reaction_energy": -384}, {"product": "CN1OOCC1=O", "barrier": 108, "reaction_energy": -92, "type": "[3+2] cycloaddition"}]}

{"reactant": "C=[O+][O-].O=C=NCO", "reactions_kj_mol": [{"product": "C=O.O=C=NCOO", "barrier": -8, "reaction_energy": -139}, {"product": "OC/N=C1/OCOO1", "barrier": -2, "reaction_energy": -163, "type": "[3+2] cycloaddition"}, {"product": "O=C1COON1CO", "barrier": 95, "reaction_energy": -97, "type": "[3+2] cycloaddition"}]}